Easiest reactions found, calculated (electronic energies, gas phase; products apart; closed-shell steps only)

From C=C1NCC(C)(OC)C1=N
1. C=C1NCC(C)=C1N.C=O; barrier 47.6 ± 0.7 kcal/mol   reaction energy 8.5 ± 0.7 kcal/mol
2. COC1(C)CN=C(C)C1=N; barrier 65.4 ± 0.7 kcal/mol   reaction energy -8.9 ± 0.7 kcal/mol
3. C=C(C#N)NCC(C)OC; barrier 96.9 ± 0.8 kcal/mol   reaction energy 0.9 ± 0.7 kcal/mol
4. C=CNCC(C)(C#N)OC; barrier 97.9 ± 0.7 kcal/mol   reaction energy 5.2 ± 0.7 kcal/mol

From CN[C@@H]1C[C@@H]1N=S
1. C/N=C/C/C=N\S; barrier 9.9 ± 2.1 kcal/mol   reaction energy -26.4 ± 2.1 kcal/mol
2. CS/N=C/CC=N; barrier 58.9 ± 2.1 kcal/mol   reaction energy -31.0 ± 2.1 kcal/mol

From C#C[NH+]([BH2-]/C(Cl)=N/C)CN
1. C=C=[NH+][BH2-]/C(Cl)=N/C.C=N; barrier 32.1 ± 0.7 kcal/mol   reaction energy 9.5 ± 0.7 kcal/mol

From C=C(N)C1=CCC(=O)C1
1. CC(=N)C1=CCC(=O)C1; barrier 65.0 ± 0.6 kcal/mol   reaction energy -3.7 ± 0.6 kcal/mol
2. CC(=[NH2+])C1=CCC([O-])=C1; barrier 65.3 ± 0.6 kcal/mol   reaction energy 32.3 ± 2.1 kcal/mol
3. C=C(N)C(=C)/C=C\C=O; barrier 70.0 ± 2.1 kcal/mol   reaction energy 24.3 ± 0.6 kcal/mol

From CN(S)C1=C(Cl)CC=CC1
1. C/[N+]([S-])=C1\CC=CCC1Cl; barrier 32.5 ± 0.7 kcal/mol   reaction energy -3.0 ± 0.7 kcal/mol
2. CN(S)C1=CC[C@@H]2C[C@]12Cl; barrier 68.3 ± 0.7 kcal/mol   reaction energy 8.9 ± 0.7 kcal/mol

From CON1CC2CC=C1O2
1. CON1C[C@@H]2O[C@]13C[C@@H]23; barrier 59.1 ± 2.1 kcal/mol   reaction energy 18.0 ± 0.6 kcal/mol
2. CON1[C]C=CC(O)C1; barrier 61.2 ± 0.7 kcal/mol   reaction energy -27.7 ± 0.6 kcal/mol

From CC1S/C(=N/O)C1=O
1. CC1SC(N=O)=C1O; barrier 24.0 ± 0.6 kcal/mol   reaction energy 22.4 ± 0.6 kcal/mol

From COP(=O)(O)OCCl
1. C[OH+]P(=O)([O-])OCCl; barrier 44.6 ± 0.6 kcal/mol   reaction energy 28.8 ± 0.6 kcal/mol
2. COP(=O)([O-])[OH+]CCl; barrier 45.4 ± 0.6 kcal/mol   reaction energy 32.2 ± 0.6 kcal/mol
3. COP1(O)(O)OC1Cl; barrier 59.8 ± 0.6 kcal/mol   reaction energy 43.9 ± 0.6 kcal/mol
4. C=O.COP(=O)(O)Cl; barrier 61.8 ± 0.6 kcal/mol   reaction energy 22.2 ± 0.6 kcal/mol
5. OP1(O)(OCCl)CO1; barrier 70.6 ± 0.6 kcal/mol   reaction energy 44.6 ± 0.6 kcal/mol

From COP(=O)(O)OCC(N)=O
1. COP(=O)(O)OCC(=N)O; barrier 33.7 ± 0.7 kcal/mol   reaction energy 13.3 ± 0.7 kcal/mol
2. COP(=O)(O)O/C=C(/N)O; barrier 39.2 ± 0.7 kcal/mol   reaction energy 22.6 ± 0.7 kcal/mol
3. COP1(O)(O)OC=C(N)O1; barrier 60.6 ± 0.7 kcal/mol   reaction energy 35.8 ± 0.7 kcal/mol
4. COP1(O)(O)OC1C(N)=O; barrier 63.4 ± 0.7 kcal/mol   reaction energy 45.2 ± 0.7 kcal/mol
5. COP(=O)(O)O/C=C(\N)O; barrier 71.0 ± 0.7 kcal/mol   reaction energy 26.7 ± 0.7 kcal/mol

From COP(=O)(O)OCO
1. C=O.COP(=O)(O)O; barrier 19.6 ± 0.6 kcal/mol   reaction energy 17.2 ± 0.6 kcal/mol
2. OCOP1(O)(O)CO1; barrier 72.1 ± 0.6 kcal/mol   reaction energy 50.1 ± 0.6 kcal/mol

From COP(=O)(O)OCC(C)C
1. C[OH+]P(=O)([O-])OCC(C)C; barrier 44.7 ± 0.7 kcal/mol   reaction energy 30.7 ± 0.7 kcal/mol
2. CC(C)COP1(O)(O)CO1; barrier 66.3 ± 0.7 kcal/mol   reaction energy 48.6 ± 0.7 kcal/mol
3. COP1(O)(O)OC1C(C)C; barrier 70.5 ± 0.7 kcal/mol   reaction energy 46.9 ± 0.7 kcal/mol
4. COP1(O)(O)CC(C)CO1; barrier 72.2 ± 0.7 kcal/mol   reaction energy 24.2 ± 0.7 kcal/mol
5. CC(C)C=O.CO[PH](=O)O; barrier 93.9 ± 0.7 kcal/mol   reaction energy 39.8 ± 0.7 kcal/mol

From COP(=O)(O)OCCF
1. C=CF.COP(=O)(O)O; barrier 50.0 ± 0.6 kcal/mol   reaction energy 13.7 ± 0.6 kcal/mol
2. COP1(O)(O)OCC1F; barrier 58.3 ± 0.7 kcal/mol   reaction energy 37.2 ± 0.6 kcal/mol
3. COP1(O)(O)OC1CF; barrier 62.0 ± 0.6 kcal/mol   reaction energy 44.7 ± 0.6 kcal/mol
4. COP1(=O)OCCO1.F; barrier 67.1 ± 0.7 kcal/mol   reaction energy 9.2 ± 0.6 kcal/mol
5. C=COP(=O)(O)OC.F; barrier 68.5 ± 0.6 kcal/mol   reaction energy 11.9 ± 0.6 kcal/mol
6. OP1(O)(OCCF)CO1; barrier 69.2 ± 0.6 kcal/mol   reaction energy 45.6 ± 0.6 kcal/mol